Calculated reactions (gas phase, no zero-point energy; relative to separate molecules; closed-shell steps only; from a machine-learned potential)

product, barrier (kcal/mol)

From C=C(NCC)C(C)O
C=CC(=C)NCC.O	73.3 ± 0.6
C.C=C(C=O)NCC	87.4 ± 0.6
C=CNCC.CC=O	90.2 ± 0.6
From CC(C)(C=O)NCN
CC1(C)NCNC1O	29.0 ± 0.6
CC(C)=NCN.[C-]#[O+].[H][H]	71.9 ± 0.6
From FC(=C=C1NS1)N=C=S
FC1=NC(=S)/C1=C1/NS1	32.2 ± 0.6
N#CSC1(C#CF)NS1	42.1 ± 0.6
FC(=C=C=NS)N=C=S	50.9 ± 0.6
From C=C(N)C1=NC(C)=CC1
C=C(N)C1C=CC(C)=N1	33.2 ± 0.6
C=C(N)C1=CCC(C)=N1	35.0 ± 0.6
C=C[C-](C)[N+]#CC(=C)N	62.5 ± 0.6
From CCCC(N)N([SiH3])OC
CCCC(N)N[SiH2]OC	41.3 ± 0.7
CCC/N=C/N.CO[SiH3]	43.8 ± 0.6
CCCC(N[SiH3])NOC	59.9 ± 0.7
CCCC=N.CON[SiH3]	63.6 ± 0.6
CCCC(N)N=[SiH2].CO	64.7 ± 0.6
From C1=C2CC2PN1.CNC=C(C)C
C/N=C/C(C)(C)[C@]12CNP[C@H]1C2	13.7 ± 0.9
CN[C@H](C(C)C)P1NC=C2C[C@@H]21	54.1 ± 0.8
From Cl[C@H]1CC[C@H]2N=C12
ClC1[C]N=CCC1	31.3 ± 0.5
C=C.Cl/C=C1C=N/1	54.2 ± 0.5
C1=CC2=NC2C1.Cl	66.8 ± 0.6
From C=C1C(C)=C(Cl)C1C
C=C=C(C)/C(Cl)=C/C	40.6 ± 0.6
C=C1[C@]2(C)[C@@H](C)[C@@]12Cl	80.7 ± 0.6
CC1=C(C)C(Cl)=C1C	83.9 ± 0.6
From O=C1CCc2cc1ccn2
O=C1C[C@H]2[C@@H]3[C@]24N=CC[C@@]134	47.7 ± 0.9
O=C1C[C@H]2[C@H]3N=CC=C1[C@@H]23	61.9 ± 0.8
OC1=CCc2cc1ccn2	70.6 ± 0.7
From CC1CCSC(=O)P1
CC1CCSP1.[C-]#[O+]	41.8 ± 0.6
CC1CCSC(O)=P1	50.7 ± 0.6
CC(CCS)P=C=O	51.2 ± 0.6
CC(CC=S)PC=O	62.2 ± 0.6
C=CC(C)PC(O)=S	64.4 ± 0.6
From C=CNC(C)CC
C=CCC.CC=N	56.3 ± 0.5
C/C=C/C.CC=N	56.6 ± 0.5
C/C=N/C(C)CC	62.7 ± 0.5
C/C=C/C.C=CN	80.9 ± 0.5
C=C/N=C\C.CC	103.4 ± 0.5
From C=COC(C)C
C=CC.CC=O	48.7 ± 0.3
CC(C)CC=O	72.3 ± 2.0
C#C.CC(C)O	81.8 ± 0.2
C[C@H]1C[C@@H](C)O1	97.3 ± 0.2